Easiest reactions found, calculated (gas phase, electronic energies; products apart; machine-learned potential)

{"reactant": "C=NSC(C)/C(=N\\C)NC", "reactions_kcal_mol": [{"product": "C/N=C1\\C(C)SNCN1C", "barrier": 47, "reaction_energy": -10, "error": 1}, {"product": "C=N/C(=C/C)NC.C=NS", "barrier": 64, "reaction_energy": 34, "error": 1}, {"product": "C=NSCC.CN=C=NC", "barrier": 88, "reaction_energy": 24, "error": 1}, {"product": "C/N=C1/NCCNSC1C", "barrier": 93, "reaction_energy": -10, "error": 1}]}


{"reactant": "C[C@H]1C(=O)[C@]1(C)CC(=O)O", "reactions_kcal_mol": [{"product": "C/C=C(\\C)CC(=O)O.[C-]#[O+]", "barrier": 43, "reaction_energy": -18, "error": 2, "type": "retro-[2+1] cycloaddition"}, {"product": "CCC1(C)CC(=O)OC1=O", "barrier": 49, "reaction_energy": -43, "error": 1}, {"product": "C[C@@H]1[C@@]2(C)CC(=O)O[C@@]12O", "barrier": 50, "reaction_energy": -12, "error": 1}, {"product": "CC1=C2OC(O)(O)CC12C", "barrier": 68, "reaction_energy": 51, "error": 1}, {"product": "CC1C(=O)C1(C)C.O=C=O", "barrier": 78, "reaction_energy": -5, "error": 1, "type": "loss of carbon dioxide"}]}